Computed reactions and barriers (gas phase, no zero-point energy; reactants and products apart; closed-shell steps only; machine-learned potential)

N=C[BH:1]C[CH2:2]N>>N=C[BH2-:1]C[CH:2]=[NH2+]
broken C2-H3; formed B1-H3
ΔE 8.7 ± 0.4 kcal/mol; barrier 14.8 ± 0.4 kcal/mol

N=CB[CH2:1]C[NH2:2]>>N=C/[BH-]=[CH:1]\C[NH3+:2]
broken C1-H3; formed N2-H3
ΔE 26.8 ± 0.4 kcal/mol; barrier 42.0 ± 0.4 kcal/mol


CN(CS)[CH:3]=[CH2:2].Fc1ccoc1[NH2:1]>>CN(CS)[CH:3]([NH:1]c1occc1F)[CH3:2]
broken N1-H4; formed N1-C3, H4-C2
ΔE -16.0 ± 0.9 kcal/mol; barrier 39.3 ± 1.0 kcal/mol

CN(CS)[CH:4]=[CH2:3].F[c:2]1ccoc1[NH2:1]>>CN(CS)[CH2:4][CH2:3][C:2]1(F)C=COC1=[NH:1]
broken N1-H5; formed C2-C3, H5-C4
ΔE -22.1 ± 0.9 kcal/mol; barrier 45.0 ± 0.9 kcal/mol


CC(C)[S:1][C:2](C)(C(C)C)[CH3:3]>>CC(C)[C:2](C)=[CH2:3].CC(C)[SH:1]
broken S1-C2, C3-H4; formed S1-H4
ΔE 19.9 ± 0.7 kcal/mol; barrier 65.1 ± 0.7 kcal/mol

CC(C)C(C)(C)[S:3][CH:1](C)[CH3:2]>>CC(C)C(C)(C)[SH:3].C[CH:1]=[CH2:2]
broken C1-S3, C2-H4; formed S3-H4
ΔE 22.1 ± 0.7 kcal/mol; barrier 71.2 ± 0.7 kcal/mol

CC(C)S[C:1](C)(C)[CH:2](C)[CH3:3]>>CC(C)S[CH:1](C)C.C[CH:2]=[CH2:3]
broken C1-C2, C3-H4; formed C1-H4
ΔE 22.5 ± 0.7 kcal/mol; barrier 107.0 ± 0.7 kcal/mol


C[C@@H]1[C@@H](F)[C:1]1=[S:2].O=Nn1os[n:4]c(C#[CH:3])s1>>C[C@@H]1[C@@H](F)[C@:1]12[S:2][CH:3]=C=C1SN(N=O)OS[N:4]12
formed C1-N4, S2-C3
ΔE -19.8 ± 1.1 kcal/mol; barrier 22.9 ± 1.1 kcal/mol

C[C@H:1]1C(=[S:2])[C@@H]1F.O=Nn1osnc([C:4]#[CH:3])s1>>C[C:1]1=C([S:2]/[CH:3]=[CH:4]/c2nson(N=O)s2)C1F
broken C1-H5; formed S2-C3, H5-C4
ΔE -40.7 ± 1.1 kcal/mol; barrier 28.1 ± 1.1 kcal/mol